Calculated barriers for different R in [R]CCCl with hydroxide (substitution at carbon) (gas phase, no zero-point energy; relative to the pair in contact; products in contact; lowest routes found; ±2 kJ/mol)

R = tert-butyl: CC(C)(C)CCCl.[OH-] → CC(C)(C)CCO.[Cl-]

| R | barrier relative to R = H (kJ/mol) | reaction energy (kJ/mol) |
|---|---|---|
| H | 0 | -177 |
| methyl | 1 | -213 |
| dimethylamino | 2 | -173 |
| 4-methoxyphenyl | 8 | -166 |
| tert-butyl | 9 | -214 |
| 4-pyridyl | 9 | -166 |
| ethynyl | 10 | -172 |
(R = H: 23 kJ/mol)